Lowest calculated barriers found (gas phase, electronic energies; reactants and products apart; closed-shell steps only; machine-learned potential, ±0.6 kcal/mol)

{"reactant": "NC#COC(S)Br", "reactions_kcal_mol": [{"product": "S=CBr.[NH2+]=C=C[O-]", "barrier": 18.0, "reaction_energy": 9.0}, {"product": "NC=C=O.S=CBr", "barrier": 22.8, "reaction_energy": -15.6}, {"product": "Br.NC#COC=S", "barrier": 33.1, "reaction_energy": 8.9, "type": "loss of hydrogen bromide"}, {"product": "NC#CO.S=CBr", "barrier": 46.3, "reaction_energy": 12.5}]}

* * *

{"reactant": "C=C[C@]1(Cl)O[C@@]1(S)C=O", "reactions_kcal_mol": [{"product": "C=CC(=O)C(S)(Cl)C=O", "barrier": 21.9, "reaction_energy": -19.5}, {"product": "C=CC(S)(Cl)C(=O)C=O", "barrier": 42.5, "reaction_energy": -11.9}, {"product": "O=C[C@]12O[C@@]1(Cl)CCS2", "barrier": 64.3, "reaction_energy": -20.2}]}

* * *

{"reactant": "NC1(S)C=CC1.O=C(F)S", "reactions_kcal_mol": [{"product": "N[C@]1(S)CC[C@@H]1OC(F)=S", "barrier": 26.2, "reaction_energy": -12.0, "type": "addition"}, {"product": "F.O=C(S)NC1(S)C=CC1", "barrier": 26.7, "reaction_energy": -12.2}, {"product": "N[C@@]1(S)C[C@H](OC(F)=S)C1", "barrier": 28.4, "reaction_energy": -15.5, "type": "addition"}, {"product": "O[C@](F)(S)N[C@]1(S)C=CC1", "barrier": 37.7, "reaction_energy": -0.4, "type": "addition"}]}

* * *

{"reactant": "CC(F)OON(C)C", "reactions_kcal_mol": [{"product": "C=NC.CC(F)OO", "barrier": 48.0, "reaction_energy": -12.0}]}